Loss of propene, calculated (gas phase, no zero-point energy; products apart; closed-shell steps only; machine-learned potential, ±3 kJ/mol)

(barrier, reaction energy; kJ/mol)
C=C(OC(C)C)SPS → C=CC.CC(=O)SPS: 165, -3
C=CCNC(C)C → C=CC.CC(C)=N: 186, +28
C=CC[C@H](O)O[C@](C)(F)S → C=CC.CC(F)(S)OC=O: 188, +23
C=CC[C@H](C)[C@H](C)[SiH2]Cl → C=CC.C=CC(C)[SiH2]Cl: 254, +88
CCCOC(F)(F)Cl → C=CC.OC(F)(F)Cl: 261, +71
C/C(=C\N)CC(C)C → C=C(C)CN.C=CC: 269, +123
C=C(C)N=C=C(O)C(C)N → C=CC.CC(N)C(=O)C#N: 286, -55
C=C(C)C(C)(N)OC(C)C → C=C(C)C(C)(N)O.C=CC: 287, +73
C=C(C)C(O)(O)C(C)C → C=CC.CC(C)C(=O)O: 323, -2
C=C(C)[C@H](O)C[C@@H]1C[C@H]1N → C=CC.N[C@@H]1C[C@H]1CC=O: 371, +64